[1,3] hydrogen shift, calculated reaction energy (gas phase, no zero-point energy; closed-shell steps only)

(reaction energy; kJ/mol)
CC12CB1/C2=[O+]/[BH-]1CSC1=O>>C[C@]12CB1[C@H]2OB1CSC1=O  -31 ± 3
O=CC1CC=CC(=O)C1>>O=CC1CC=C=C(O)C1  +215 ± 2
C/C(C=[NH2+])=N\O[BH2-]C(=O)OCS>>C/C(=C\N)NOBC(=O)OCS  -80 ± 4
NC(=O)C1CC=CC(=O)C1>>N=C(O)C1CC=CC(=O)C1  +50 ± 3
CSC1CC=CC(=O)C1>>CSC1CC=C=C(O)C1  +215 ± 3
O=C1NC(=O)P2NC12>>O=C1N=C(O)C2NP12  +69 ± 2
COC1CC=CC(=O)C1>>COC1C=C(O)C=CC1  +50 ± 2
CC1=C(S)NCC=C1>>CC1=C([S-])[NH2+]CC=C1  +53 ± 3
CC(O)/C=C/F>>C/C(O)=C\CF  -21 ± 2
C=NC(=C)NC(=C)CBr>>C=[NH+]C(=C)[N-]C(=C)CBr  +135 ± 3
C[C@]12S[Si@@]1(C)CNC2=O>>C[C@]12S[Si@@]1(C)CN=C2O  +52 ± 3
CS(=O)(=O)C1CC=CC(=O)C1>>C=S(=O)(O)C1CC=CC(=O)C1  +193 ± 3